Isomers by computed energy, kcal/mol (gas phase, no zero-point energy; best shapes found; machine-learned potential)

COCC=O  0.0
OCC1CO1  8.7 ± 0.2
OC1COC1  9.2 ± 0.2
O[C-]1C[OH+]C1  100.6 ± 0.2

C[C@@H](N)[C@H]1SCCCC1=S  0.0
C=CCC(=S)[C@H](S)[C@@H](C)N  21.9 ± 0.7
C=CCS[C@@H](C=S)[C@@H](C)N  26.9 ± 0.7

C1C[C@@H]2CO[C@H](C1)N2  0.0
OCC1CCCC=N1  4.0 ± 0.6
CCCC1COC=N1  4.1 ± 0.6
CCCC1N=CCO1  10.1 ± 0.6
NC1CCC=CCO1  13.6 ± 0.6
COC1CCCC=N1  13.9 ± 0.6
[CH-]1O[C@@H]2CCC[C@H]1[NH2+]2  79.8 ± 0.6

CC1NC(C(=O)ON)=CCO1  0.0
CC1=[NH+]/C(=C(\[O-])ON)CCO1  13.0 ± 0.8
C/C=N/C(=C\CO)C(=O)ON  13.7 ± 0.8
NO/C(O)=C1/N[C@@H]2C[C@H]1CO2  22.7 ± 0.8